Computed reactions, easiest found (gas phase, electronic energies; reactants and products apart; closed-shell steps only; ±3 kJ/mol)

product, barrier, reaction energy (kJ/mol)

CC12[BH2-][S+]1C(=O)COC2
CC1BSC(=O)COC1	140	-87
BSC(=O)CO/C=C/C	185	12
C=C(O)[S+]1[BH2-]C1(C)C=O	296	40
CC12[BH2-][S+]1C(O)=COC2	310	55  ([1,3] hydrogen shift)

* * *

C=C(O)C(C)(C=O)NC
CN[C@@]1(C)C(=O)C[C@H]1O	145	-7
CN[C@@]1(C)C(=O)C[C@@H]1O	148	-6
C/C(O)=C(/C)C=O.C=N	200	27
CNC(C)(C=O)C(C)=O	241	-51  ([1,3] hydrogen shift)
C=C(O)/C(C)=N\C.[C-]#[O+].[H][H]	292	118
CN1[C@@](C)(O)[C@]1(C)C=O	303	24
C=C=O.CNC(C)C=O	332	64  (loss of ketene)
C#CC(C)(C=O)NC.O	349	125  (loss of water)

* * *

C=C1CSSN1.CNCCSC
CSCCN(C)CC(=N)CSS	106	-98
CSCCN(C)C1(C)CSSN1	167	-105  (addition)
CSCCN(C)CC1CSSN1	376	-97  (addition)

* * *

C=C=C1CNCNOC1O
C=C=C(C=O)CNCNO	177	5
C=C/C(=C/O)CNCN=O	188	5
C=C=C(CNC=N)C(O)O	274	-175
C=C[C@@]12CN1CNO[C@@H]2O	289	-7
C=C=C(CN=C)C(O)ON	342	49

* * *

CNC(SN)C(C)=O
C/N=C/C(C)=O.[NH3+][S-]	119	140
CC(N)=O.CNC=S	231	-75
CN/C(SN)=C(\C)O	274	32  ([1,3] hydrogen shift)
C=C(O)C(NC)SN	300	38  ([1,3] hydrogen shift)

* * *

CSCC(C)=C=C(O)Cl
C=C(C)/C=C(\O)Cl.C=S	149	40
CSCC(C)=C=C=O.Cl	160	31  (loss of hydrogen chloride)
CSC/C(C)=C/C(=O)Cl	188	-149  ([1,3] hydrogen shift)

* * *

CC1=NN(C)CN1C
CC1[N-]N(C)C=[N+]1C	260	111  (hydrogen shift)
CC1=[N+](C)[CH-]N(C)N1	304	220  (hydrogen shift)
C=NCN(C)C(C)=N	308	-21
C=C1NN(C)CN1C	314	64  ([1,3] hydrogen shift)
C=C1[N-]N(C)C[NH+]1C	342	226  ([1,3] hydrogen shift)

* * *

CC/C(=C\O)CCNC
C.C=C(C=O)CCNC	281	32  (loss of methane)
CCC(C=O)CCNC	282	-35  ([1,3] hydrogen shift)